Calculated reaction path (electronic energies, gas phase; ±0.4 kcal/mol)

COC1(OC)C=C([O-])OC1=O → COC1=CC(=O)OC1([O-])OC ([1,2] shift of a group)

Start (Å)
O 1.384 -1.695 0.348
C 0.993 -0.611 0.723
O 1.233 -0.117 1.926
C 0.529 1.225 2.047
O 0.674 1.777 3.119
C -0.113 1.449 0.852
C 0.142 0.384 -0.114
O 0.856 0.849 -1.242
C 1.160 -0.117 -2.237
H -0.651 2.354 0.631
H 1.653 0.433 -3.038
H 1.828 -0.890 -1.856
H 0.257 -0.589 -2.621
C -1.829 -0.881 0.303
O -1.005 -0.277 -0.666
H -2.704 -1.254 -0.224
H -2.131 -0.159 1.065
H -1.323 -1.720 0.791

Saddle point (Å), 16.8 kcal/mol above the start
O 2.033 -1.313 0.069
C 1.250 -0.490 0.466
O 1.033 -0.297 1.822
C 0.445 0.965 2.010
O 0.242 1.362 3.133
C 0.204 1.552 0.724
C 0.584 0.644 -0.223
O 0.695 0.934 -1.524
C 0.807 -0.165 -2.435
H -0.288 2.496 0.577
H 1.007 0.290 -3.401
H 1.618 -0.827 -2.144
H -0.126 -0.720 -2.437
C -1.726 -0.858 0.652
O -0.732 -1.008 -0.284
H -2.726 -0.999 0.207
H -1.735 0.158 1.098
H -1.635 -1.566 1.493

Product (Å), 3.4 kcal/mol from the start
O 1.906 -1.124 -0.061
C 0.812 -0.643 0.282
O 0.689 -0.378 1.884
C 0.470 0.905 2.110
O 0.356 1.393 3.224
C 0.370 1.650 0.843
C 0.512 0.792 -0.172
O 0.468 1.136 -1.472
C 0.634 0.085 -2.429
H 0.224 2.716 0.795
H 0.700 0.586 -3.391
H 1.532 -0.488 -2.212
H -0.224 -0.586 -2.409
C -1.545 -1.155 0.592
O -0.305 -1.512 0.022
H -2.293 -1.810 0.143
H -1.816 -0.116 0.380
H -1.540 -1.294 1.673

Changing bonds at start, saddle and product (Å; atoms numbered as listed): C7–O15 1.43, 2.11, 2.45; C2–O15 2.46, 2.18, 1.44